Lowest calculated barriers found (electronic energies, gas phase; products apart, ions in contact; closed-shell steps only; from a machine-learned potential)

C=C/C(C)=C(\C(C)C)C(N)N

| product | barrier (kJ/mol) | reaction energy (kJ/mol) | kind |
|---|---|---|---|
| C=C/C(C)=C(/C=N)C(C)C.N | 248 ± 3 | +36 ± 3 | loss of ammonia |

C=C=C(Cl)[C@@H]1C[C@H](C)S1

| product | barrier (kJ/mol) | reaction energy (kJ/mol) | kind |
|---|---|---|---|
| C#C/C(Cl)=C/CC(C)S | 211 ± 3 | +12 ± 3 |  |
| C=C1SC(C)CC=C1Cl | 214 ± 3 | -145 ± 3 | [1,3] shift of a group |
| C=C=C(Cl)C(S)CC=C | 236 ± 9 | +24 ± 3 |  |
| C=C=C=C1CC(C)S1.Cl | 277 ± 9 | +84 ± 3 | loss of hydrogen chloride |

CC[C@@]1(SN)CC[C@@H](O)S1

| product | barrier (kJ/mol) | reaction energy (kJ/mol) | kind |
|---|---|---|---|
| CCC(S)(CCC=O)SN | 208 ± 3 | +54 ± 3 |  |
| CCC1=[S+]C(O)CC1.N[S-] | 237 ± 9 | +219 ± 9 | dissociation |
| CCC(CC)(SN)SC=O | 390 ± 3 | +36 ± 3 |  |

C#C[C@@](N)(C=O)[C@@H]1CN1O

| product | barrier (kJ/mol) | reaction energy (kJ/mol) | kind |
|---|---|---|---|
| C#C[C@]1(N)[C@@H]2CN2O[C@@H]1O | 170 ± 3 | -25 ± 3 |  |
| C#CC(N)(C=O)/C=[N+](/[CH2-])O | 205 ± 3 | +90 ± 3 | ring opening |
| C#C[C@@](N)(C=O)[C@H](C)N=O | 234 ± 9 | -32 ± 3 |  |
| C#CC(N)(C=O)/C(C)=N\O | 244 ± 3 | -100 ± 3 |  |
| C#CC(N)(C=O)C1=NC1.O | 280 ± 3 | -44 ± 3 | loss of water |

C=C=C(NC)C(C)S

| product | barrier (kJ/mol) | reaction energy (kJ/mol) | kind |
|---|---|---|---|
| C=C[C@@]1(NC)S[C@H]1C | 104 ± 2 | -69 ± 2 |  |
| CNC1=C(C)SC1C | 260 ± 9 | -74 ± 2 |  |
| C=C=C(C=C)NC.S | 261 ± 2 | +81 ± 2 | loss of hydrogen sulfide |

CCC(C)(CCP)NC

| product | barrier (kJ/mol) | reaction energy (kJ/mol) | kind |
|---|---|---|---|
| CC/C(C)=C\CP.CN | 287 ± 3 | +69 ± 3 | loss of methylamine |
| C=C(CC)CCP.CN | 288 ± 3 | +76 ± 3 | loss of methylamine |
| C.CC/C(CCP)=N/C | 344 ± 9 | +53 ± 3 | loss of methane |
| C=P.CCC(C)(C)NC | 372 ± 9 | +96 ± 3 |  |
| C.CC/C(=C/CP)NC | 399 ± 3 | +61 ± 3 | loss of methane |
| CC/C(C)=N/C.CCP | 407 ± 3 | +55 ± 3 |  |
| C/N=C(/C)CCP.CC | 421 ± 3 | +58 ± 3 | loss of ethane |